Calculated reactions (gas phase, no zero-point energy; closed-shell steps only; machine-learned potential)

reaction, barrier (kcal/mol)
CC(C)[Si@](C)(O)[C@H](C)O -> C=C[Si](C)(O)C(C)C.O | 66 ± 1
O[C@H]1[C@@H](Br)[C@]12CSS2 -> Br.O=C/C=C1/CSS1 | 25 ± 1
O[C@H]1[C@@H](Br)[C@]12CSS2 -> OC1C(Br)C12CS2=S | 43 ± 2
C=CC(C=N)C(=C)O -> C#N.C=C/C=C(\C)O | 41 ± 1
C=CC(C=N)C(=C)O -> C=C/C=C\N.C=C=O | 44 ± 1
C=CC(C=N)C(=C)O -> C/C=C\C=N.C=C=O | 46 ± 1
C=CC(C=N)C(=C)O -> C=CC(C=N)C(C)=O | 61 ± 1
C=CC(C=N)C(=C)O -> N=CC1CCCC1=O | 66 ± 2
C=CC(C=N)C(=C)O -> C#C.C/C(O)=C\C=N | 71 ± 1
C=CC(C=N)C(=C)O -> C=C(O)[C@H]1C=N[C@H]1C | 89 ± 1
CCC1(O)CC(=S)O1 -> C=C(O)CC.O=C=S | 26 ± 1
CCC1(O)CC(=S)O1 -> C=C=S.CCC(=O)O | 44 ± 1
CNC(C)C(=C=O)C#N -> C=CNC.N#CC#CO | 47 ± 1
CNC(C)C(=C=O)C#N -> C[C@H]1[C@H](C#N)C(=O)N1C | 56 ± 1
CNC(C)C(=C=O)C#N -> C[C@H]1NCC(=O)[C@@H]1C#N | 65 ± 1
CNC(C)C(=C=O)C#N -> CC1NCC(=O)C1=C=N | 95 ± 1
N/C(O)=C(/C=O)NF -> NC(=O)/C(=C\O)NF | 1 ± 1
N/C(O)=C(/C=O)NF -> F.N=C(O)C(=N)C=O | 3 ± 1
CO[C@](C)(CO)[C@@H]1CNC=N1 -> CO[C@](C)(CO)[C@@H]1CN=CN1 | 62 ± 1
CO[C@](C)(CO)[C@@H]1CNC=N1 -> C=N/C=N\C=C(/C)CO.CO | 76 ± 2
CO[C@](C)(CO)[C@@H]1CNC=N1 -> COC(C)(CO)/C(C)=N/C=N | 86 ± 1
CO[C@](C)(CO)[C@@H]1CNC=N1 -> C=O.CO[C@@H](C)[C@@H]1CNC=N1 | 102 ± 1
CO[C@](C)(CO)[C@@H]1CNC=N1 -> C/N=C\N=C/C(C)(CO)OC | 111 ± 1
CC(=C=S)N1OCCC1C -> CC1=NC(C)CCOC1=S | 30 ± 2
CC(=C=S)N1OCCC1C -> CC1=C(S)[C@H]2C[C@H](C)N1O2 | 61 ± 2
O=NC1=NCC=CC1O -> O=C/C=C\CN=C=NO | 41 ± 1
O=NC1=NCC=CC1O -> O=NC1=NCC[C@H]2O[C@@H]12 | 78 ± 2
O=NC1=NCC=CC1O -> C=CC/N=C(\C=O)N=O | 96 ± 1
O=NC1=NCC=CC1O -> O=C/C=C\C/N=C/N=O | 101 ± 1
O=NC1=NCC=CC1O -> O=NC1=NC=CCC1O | 113 ± 2
CC1(C)[C@@H](Cl)C[C@H]1O -> CC1(C)C=CC1O.Cl | 64 ± 1
CC1(C)[C@@H](Cl)C[C@H]1O -> CC1(C)C=CC1Cl.O | 73 ± 1
CC1(C)[C@@H](Cl)C[C@H]1O -> CC(Cl)C(C)(C)C=O | 78 ± 1
CC1(C)[C@@H](Cl)C[C@H]1O -> CC(C)C(Cl)CC=O | 78 ± 1
CC1(C)[C@@H](Cl)C[C@H]1O -> C=C(O)C(C)(C)CCl | 84 ± 2
OC1=C2OCC(O1)S2 -> O=C1O[C@H]2CO[C@@H]1S2 | 15 ± 1
OC1=C2OCC(O1)S2 -> [O-]/C(O)=C1/OCC=[S+]1 | 16 ± 1
OC1=C2OCC(O1)S2 -> C=COC1(O)SC1=O | 22 ± 1
OC1=C2OCC(O1)S2 -> O=CCOC1=C(O)S1 | 35 ± 1
OC1=C2OCC(O1)S2 -> [O-]C1=C=[S+]C(CO)O1 | 39 ± 1
BN1C(Cl)=C(O)[C@H]2O[C@H]21 -> B/N=C(Cl)/C(O)=C\C=O | 28 ± 1
BN1C(Cl)=C(O)[C@H]2O[C@H]21 -> BOC1C=C(O)C(Cl)=N1 | 33 ± 1